Easiest reactions found, calculated (gas phase, electronic energies; products in contact; machine-learned potential)

[O-]NCC1CO1

| product | reaction energy (kcal/mol) | barrier (kcal/mol) | kind |
|---|---|---|---|
| [O-]CC1CNO1 | -11 ± 1 | 12 ± 1 |  |
| [O-]C1CNOC1 | -27 ± 1 | 14 ± 1 | [1,5] shift of a group |
| ONC[C-]1CO1 | 20 ± 1 | 23 ± 1 | [1,4] hydrogen shift |
| C=CC[O-].N=O | 12 ± 2 | 29 ± 1 |  |
| [CH-]1CNOCO1 | 7 ± 1 | 47 ± 1 | [1,4] shift of a group |